Calculated reactions, lowest barriers found (electronic energies, gas phase; relative to separate molecules; products apart, ions in contact; closed-shell steps only)

C=P.OCC1CCC1
* CPOCC1CCC1, ΔE = -36.5 ± 0.6 kcal/mol; activation energy 25.6 ± 0.6 kcal/mol
* PCOCC1CCC1, ΔE = -14.6 ± 0.6 kcal/mol; activation energy 35.3 ± 0.6 kcal/mol
* OPCCC1CCC1, ΔE = -45.1 ± 0.6 kcal/mol; activation energy 53.0 ± 0.6 kcal/mol
* OCPCC1CCC1, ΔE = -25.0 ± 0.6 kcal/mol; activation energy 62.3 ± 0.6 kcal/mol
* OC[C@H]1CC[C@@H]1CP, ΔE = -26.9 ± 0.6 kcal/mol; activation energy 64.2 ± 0.6 kcal/mol

C=CN(C)C.CC(C)CO
* CC(C)COCCN(C)C, ΔE = -10.2 ± 0.7 kcal/mol; activation energy 64.3 ± 0.7 kcal/mol
* CC(C)[C@H](O)[C@@H](C)N(C)C, ΔE = -18.5 ± 0.7 kcal/mol; activation energy 78.4 ± 0.7 kcal/mol
* CC(C)CC[C]N(C)C.O, ΔE = +21.0 ± 0.7 kcal/mol; activation energy 87.5 ± 0.7 kcal/mol

NNC(F)(OC=S)OCO
* N/[NH+]=C(/F)OCO.O=C[S-], ΔE = +16.5 ± 0.7 kcal/mol; activation energy 17.2 ± 0.7 kcal/mol
* C=O.NNC(O)(F)OC=S, ΔE = +13.4 ± 0.7 kcal/mol; activation energy 52.5 ± 0.7 kcal/mol
* N=[NH+]C(F)(OCO)OC[S-], ΔE = +51.9 ± 2.1 kcal/mol; activation energy 56.8 ± 2.1 kcal/mol

C=C1[C@H]2CC[Si@H](C)[C@@H]1CCO2
* C=C[Si@H](C)[C@@H]1CCOC=C1C, ΔE = +13.9 ± 0.8 kcal/mol; activation energy 60.7 ± 0.8 kcal/mol
* C=C1C=CC[Si@H](C)[C@@H]1CCO, ΔE = +6.8 ± 0.8 kcal/mol; activation energy 69.5 ± 0.8 kcal/mol
* C=C[C@@H]1C(=C)[C@H](O)CC[Si@@H]1C, ΔE = +7.3 ± 0.8 kcal/mol; activation energy 86.5 ± 0.8 kcal/mol
* C#C[C@H]1CC[Si@H](C)CCCO1, ΔE = +32.5 ± 0.8 kcal/mol; activation energy 114.3 ± 0.8 kcal/mol

CC(=O)COC(=S)CC#N
* CC(=O)CSC(=O)CC#N, ΔE = -12.7 ± 0.7 kcal/mol; activation energy 52.7 ± 0.7 kcal/mol
* CC(=O)CO/C(S)=C\C#N, ΔE = +13.1 ± 0.7 kcal/mol; activation energy 59.2 ± 0.7 kcal/mol
* C=C(O)COC(=S)CC#N, ΔE = +11.4 ± 0.7 kcal/mol; activation energy 72.0 ± 0.7 kcal/mol
* CC(=O)C=O.N#CCC=S, ΔE = +25.4 ± 0.7 kcal/mol; activation energy 74.3 ± 0.7 kcal/mol

CC(=S)OCC(N)=O
* CC(=S)OCC(=N)O, ΔE = +11.6 ± 0.6 kcal/mol; activation energy 48.6 ± 0.6 kcal/mol
* C=C1OCC(N)(O)S1, ΔE = +22.4 ± 0.6 kcal/mol; activation energy 49.1 ± 0.6 kcal/mol
* CC(=O)SCC(N)=O, ΔE = -15.2 ± 0.6 kcal/mol; activation energy 49.4 ± 0.6 kcal/mol
* CC1(S)OC=C(N)O1, ΔE = +28.4 ± 0.6 kcal/mol; activation energy 52.1 ± 0.6 kcal/mol
* CC1(S)OCC(=N)O1, ΔE = +14.7 ± 0.6 kcal/mol; activation energy 55.2 ± 0.6 kcal/mol
* CC(=S)O/C=C(\N)O, ΔE = +25.2 ± 0.6 kcal/mol; activation energy 67.2 ± 0.6 kcal/mol
* CC1OCC(=N)OS1, ΔE = +35.6 ± 0.6 kcal/mol; activation energy 87.7 ± 0.6 kcal/mol
* COC(C)=S.N=C=O, ΔE = +15.8 ± 0.6 kcal/mol; activation energy 90.1 ± 0.6 kcal/mol
* CC1OCC(=O)NS1, ΔE = +16.5 ± 0.6 kcal/mol; activation energy 90.4 ± 0.6 kcal/mol

C=C(Br)CN(C)N(C)CCC
* C=C(C)Br.C=NN(C)CCC, ΔE = +6.7 ± 0.8 kcal/mol; activation energy 57.5 ± 0.8 kcal/mol

C=COC.NC(=O)CO
* COC(C)OC(=N)CO, ΔE = -6.5 ± 0.6 kcal/mol; activation energy 34.9 ± 0.6 kcal/mol
* COC(C)OCC(N)=O, ΔE = -19.7 ± 0.6 kcal/mol; activation energy 44.6 ± 0.6 kcal/mol
* COC(C)NC(=O)CO, ΔE = -22.8 ± 0.6 kcal/mol; activation energy 53.3 ± 0.6 kcal/mol